Isomers, calculated energies in kcal/mol (gas phase, electronic energies; best shapes found; from a machine-learned potential, ±0.6 kcal/mol)

CC1C[SiH2]C[SiH2]O1 < CC(=O)C[SiH2]C[SiH3] < C/C(O)=C/[SiH2]C[SiH3] < C=C(O)C[SiH2]C[SiH3]
0.0, 33.4, 42.7, 46.5

---

O=NO[SiH2]CCCl < O=[N+]([O-])[SiH2]CCCl < [O-]/[N+](O)=[SiH]\CCCl
0.0, 16.4, 45.6

---

c1coc([SiH2]Cc2cccs2)c1 < C=C1C=CC([SiH2]c2ccco2)S1 < O=CC=C=C[SiH2]Cc1cccs1 < C=C=CC(=O)[SiH2]Cc1cccs1 < C1=C[C@H]2[C@H]3C=C[C@@]4(O3)[SiH2]C[C@]24S1 < C1=C[C@]2(OC1)[SiH2][C@@H]2c1cccs1 < S/C=C\C=C=C[SiH2]c1ccco1
0.0, 15.5, 24.3, 33.0, 37.9, 42.4, 46.6

---

CC(C=O)OCC(N)=O < C/C(=C/O)OCC(N)=O < CC1=COC(N)(O)CO1 < CC(C=O)OCC(=N)O < C/C(=C/O)OCC(=N)O
0.0, 5.1, 8.7, 12.5, 17.0

---

C=CO[SiH2]COC(C)=O < CC(=O)OC[SiH2]CC=O < C[C@H]1OC[Si@@H]([C@@H]2CO2)O1 < CC(=O)OC[SiH2]C1CO1 < CC(=O)OC/[SiH]=C\CO < C=C(O)OC[SiH2]C1CO1
0.0, 14.2, 24.1, 42.5, 49.0, 69.8

---

CC1(C)C[SiH2]S(=O)C1 < C=C(C)C[SiH2]S(C)=O < C=C(C)C[SiH2][S+]([CH2-])O < C=C(C)C[SiH-][S+](C)O < C=C([CH2-])C[SiH2][S+](C)O
0.0, 16.4, 38.5, 39.0, 60.3